Isomers, calculated energies in kcal/mol (electronic energies, gas phase; best shapes found; ±0.6 kcal/mol)

C=C(CC(C)S)C(=O)NC < C=C1C[C@H](C)S[C@@]1(O)NC < CN/C(O)=C(\C)CC(C)=S
0.0, 10.8, 19.1

COCC#CNC=O < OC1COCC=C=N1 < COCC#C/N=C/O < COC=C=C=NCO < C=C=C=NC(O)OC < CO/C=C\[C]/N=C\O
0.0, 4.8, 7.0, 14.0, 14.5, 26.8

CC1(OCO)CC(Cl)=CC1=N < C=C(Cl)CC(C)(C#N)OCO < C=C(Cl)CN=C=C(C)OCO
0.0, 7.8, 41.1

C/[NH+]=C1\[BH-]=COC1C < C/C=C(/BC=O)NC < C=CC(/[BH-]=C/O)=[NH+]/C < C=CC(/[BH-]=C\O)=[NH+]/C
0.0, 9.3, 12.9, 17.6